Computed reactions, easiest found (electronic energies, gas phase; reactants and products apart; closed-shell steps only)

COCOC(C)=O.P
- COCOC(C)(O)P: ΔE 22 ± 2 kJ/mol   activation energy 231 ± 2 kJ/mol  (addition)
- COCOC(C)OP: ΔE -6 ± 2 kJ/mol   activation energy 280 ± 2 kJ/mol  (addition)
- CC=O.COCOP: ΔE 43 ± 2 kJ/mol   activation energy 314 ± 2 kJ/mol
- CC(=O)OCP.CO: ΔE -13 ± 2 kJ/mol   activation energy 325 ± 9 kJ/mol
COCC1CCC1.P
- CCCC(P)COC: ΔE -117 ± 2 kJ/mol   activation energy 300 ± 9 kJ/mol
- C.POCC1CCC1: ΔE -84 ± 2 kJ/mol   activation energy 374 ± 9 kJ/mol
COCO.O=P(O)(O)O
- COCOP(O)(O)(O)O: ΔE 3 ± 3 kJ/mol   activation energy 116 ± 3 kJ/mol  (addition)
- COCOP(=O)(O)O.O: ΔE -1 ± 3 kJ/mol   activation energy 233 ± 3 kJ/mol
- OCOCP(O)(O)(O)O: ΔE 82 ± 3 kJ/mol   activation energy 246 ± 3 kJ/mol  (addition)
COCC#N.c1ccncc1
- COCC1=N[C@@H]2C=C[C@H]1C=N2: ΔE 59 ± 3 kJ/mol   activation energy 160 ± 3 kJ/mol  ([4+2] cycloaddition)
- COCC1=N[C@@H]2C=C[C@H]1N=C2: ΔE 61 ± 3 kJ/mol   activation energy 164 ± 3 kJ/mol  ([4+2] cycloaddition)
- COC=C=NC1C=CC=NC1: ΔE 177 ± 3 kJ/mol   activation energy 264 ± 3 kJ/mol  (addition)
- CO[C@@H](C#N)[C@@H]1C=CCC=N1: ΔE 23 ± 3 kJ/mol   activation energy 277 ± 3 kJ/mol  (addition)
COC[SiH3].c1cc[nH]c1
- COC[SiH2]C1C=CCN1: ΔE 6 ± 3 kJ/mol   activation energy 175 ± 3 kJ/mol  (addition)
- COC[SiH2]n1cccc1.[H][H]: ΔE -37 ± 3 kJ/mol   activation energy 228 ± 3 kJ/mol
- CO[C@@H]([SiH3])[C@H]1C=CCN1: ΔE 16 ± 3 kJ/mol   activation energy 258 ± 9 kJ/mol  (addition)
COCC(F)F.[SiH4]
- C.FC(F)CO[SiH3]: ΔE -177 ± 2 kJ/mol   activation energy 282 ± 2 kJ/mol
- CC(F)F.CO[SiH3]: ΔE -171 ± 2 kJ/mol   activation energy 284 ± 2 kJ/mol
- COCCF.F[SiH3]: ΔE -174 ± 2 kJ/mol   activation energy 296 ± 2 kJ/mol
- COCC(F)(F)[SiH3].[H][H]: ΔE 49 ± 2 kJ/mol   activation energy 360 ± 2 kJ/mol
COCC(C)(C)C.[SiH4]
- CC(C)(C)C.CO[SiH3]: ΔE -155 ± 2 kJ/mol   activation energy 281 ± 3 kJ/mol
- C.CC(C)(C)CO[SiH3]: ΔE -179 ± 2 kJ/mol   activation energy 282 ± 3 kJ/mol
- COCC(C)(C)C[SiH3].[H][H]: ΔE 26 ± 2 kJ/mol   activation energy 318 ± 2 kJ/mol
- CC(C)(C)COC[SiH3].[H][H]: ΔE 35 ± 2 kJ/mol   activation energy 341 ± 2 kJ/mol
- CC(C)(C)C[SiH3].CO: ΔE -53 ± 2 kJ/mol   activation energy 348 ± 9 kJ/mol
COCCC#N.[SiH4]
- COCC/C=N/[SiH3]: ΔE -79 ± 2 kJ/mol   activation energy 212 ± 2 kJ/mol  (addition)
- C.N#CCCO[SiH3]: ΔE -175 ± 2 kJ/mol   activation energy 283 ± 2 kJ/mol
- CCC#N.CO[SiH3]: ΔE -158 ± 2 kJ/mol   activation energy 291 ± 2 kJ/mol
- COCC([SiH3])C#N.[H][H]: ΔE 25 ± 2 kJ/mol   activation energy 327 ± 2 kJ/mol
- N#CCCOC[SiH3].[H][H]: ΔE 36 ± 2 kJ/mol   activation energy 347 ± 2 kJ/mol
- COC([SiH3])CC#N.[H][H]: ΔE 46 ± 2 kJ/mol   activation energy 348 ± 2 kJ/mol